Computed reactant, transition state and product (gas phase, no zero-point energy; machine-learned potential, ±2 kJ/mol)

CC1=CCC1C=N → C=C/C(C)=C\C=N (ring opening)

Reactant (Å):
C 1.9 0.4 0.7
C 0.9 0.0 -0.2
C 0.7 -0.0 -1.5
C -0.7 -0.5 -1.5
C -0.6 -0.5 0.1
C -1.4 0.6 0.7
N -2.1 0.4 1.8
H 2.8 0.7 0.2
H 1.6 1.2 1.4
H 2.2 -0.5 1.4
H 1.4 0.2 -2.4
H -1.5 0.1 -1.9
H -0.9 -1.5 -1.9
H -0.7 -1.4 0.6
H -1.5 1.5 0.3
H -2.0 -0.5 2.2

Transition state (Å), 138 kJ/mol above it:
C 2.1 0.0 0.6
C 0.8 0.0 -0.1
C 0.5 0.3 -1.4
C -0.7 -0.4 -1.6
C -0.4 -0.4 0.5
C -1.5 0.6 0.7
N -2.5 0.5 1.4
H 3.0 0.2 -0.0
H 2.2 0.8 1.4
H 2.3 -0.9 1.1
H 1.1 0.9 -2.1
H -1.5 0.0 -2.3
H -0.8 -1.5 -1.5
H -0.5 -1.2 1.3
H -1.4 1.5 0.1
H -2.5 -0.4 2.0

Product (Å), at -36 kJ/mol:
C 2.1 -0.3 0.4
C 0.6 0.0 0.1
C 0.4 0.7 -1.2
C -0.5 0.4 -2.1
C -0.3 -0.3 1.0
C -1.7 0.1 0.9
N -2.7 -0.3 1.6
H 2.5 -1.0 -0.4
H 2.7 0.6 0.4
H 2.2 -0.8 1.4
H 1.1 1.5 -1.4
H -0.6 0.9 -3.0
H -1.2 -0.5 -1.9
H -0.1 -0.8 1.9
H -2.0 0.8 0.1
H -2.3 -1.0 2.3

Changing bonds at start, saddle and product (Å; atoms numbered as listed): C4–C5 1.57, 2.17, 3.13